Loss of methanol, calculated barrier and reaction energy (electronic energies, gas phase; products apart; closed-shell steps only)

barrier, reaction energy in kcal/mol
- COCC(O)(F)OC → CO.COCC(=O)F: 46.4 ± 0.6, 11.0 ± 0.6
- COC(F)=C=C(C)S → CC(=S)C#CF.CO: 50.2 ± 0.6, 35.0 ± 0.6
- COC(C)(C)[SiH2]C → C=C(C)[SiH2]C.CO: 61.5 ± 0.5, 12.9 ± 0.5
- C=C(C)C(N)NOC → C=C(C)C(=N)N.CO: 60.1 ± 0.6, -32.0 ± 0.6
- CNC1C(=O)NCN1OC → CNC1N=CNC1=O.CO: 58.7 ± 0.7, -26.0 ± 0.7
- COC=C=C(O)CCl → C#CC(=O)CCl.CO: 44.5 ± 0.6, 14.5 ± 0.6
- CCC(F)(OC)C(C)=S → C/C=C(\F)C(C)=S.CO: 73.6 ± 0.7, 20.5 ± 0.6
- COC(=N)Cl → CO.N#CCl: 70.8 ± 0.3, 24.3 ± 0.4
- CCC(C)(C)/C(C)=N/O → CCC(C)(C)C#N.CO: 99.4 ± 0.7, -14.7 ± 0.6
- C=CC(C#CC)(OC)C(C)=N → C=C=C=C(C=C)C(C)=N.CO: 71.3 ± 0.8, 20.1 ± 0.8
- COC(C)(C)[SiH2]C → CO.C[SiH]=C(C)C: 66.8 ± 0.5, 32.6 ± 0.5
- CO[C@@H](O)[C@H](C)S → CC(S)C=O.CO: 47.6 ± 0.5, 14.6 ± 0.5